Computed reactions, easiest found (gas phase, no zero-point energy; products apart)

C=CC(CO)(NC)O[SiH3]
* C=C/C(CO)=N/C.O[SiH3], barrier 1.84 ± 0.03 eV, ΔE 0.64 ± 0.03 eV
* C/N=C(\CO)C(C)[SiH2]O, barrier 1.87 ± 0.03 eV, ΔE -0.86 ± 0.03 eV
* C=C/C(=C/O)NC.O[SiH3], barrier 2.01 ± 0.03 eV, ΔE 0.40 ± 0.03 eV
* CN[C@]1(O[SiH3])CO[C@H]1C, barrier 3.18 ± 0.03 eV, ΔE 0.25 ± 0.03 eV
* C/N=C(/CO)O[SiH3].C=C, barrier 4.14 ± 0.03 eV, ΔE 0.62 ± 0.03 eV  (loss of ethylene)

C=CC(=S)C=S
* C=CC1=CSS1, barrier 0.89 ± 0.09 eV, ΔE -0.43 ± 0.02 eV  (ring closure (ring of 4))
* C=CC(S)=C=S, barrier 2.20 ± 0.09 eV, ΔE 0.05 ± 0.02 eV  ([1,3] hydrogen shift)
* C=C=C(S)C=S, barrier 2.65 ± 0.02 eV, ΔE 0.63 ± 0.02 eV  ([1,3] hydrogen shift)